Easiest reactions found, calculated (gas phase, electronic energies; reactants and products apart; closed-shell steps only; from a machine-learned potential)

reaction, barrier, reaction energy (kJ/mol)
CCC(=N)C(O)OC >> CCC(=N)C=O.CO  226 ± 2  +66 ± 2
CCC(=N)C(O)OC >> C/C=C(/N)C(O)OC  392 ± 2  +17 ± 2
C/N=N/CC(C)O >> C=NNC.CC=O  147 ± 2  +75 ± 2
C/N=N/CC(C)O >> C=CO.C=NNC  233 ± 2  +114 ± 2
C/N=N/CC(C)O >> C/C=C/N=N/C.O  276 ± 2  +53 ± 2
C/N=N/CC(C)O >> C=NNCC(C)O  281 ± 2  +5 ± 2
C/N=N/CC(C)O >> CN/N=C\C(C)O  289 ± 2  +8 ± 2
C/N=N/CC(C)O >> C=CC/N=N/C.O  301 ± 2  +73 ± 2
C1CC2NN2O1.NO[C@@H]1C[C@H]1Br >> NO[C@@H]1CN2OCC[C@H]2N[C@H]1Br  282 ± 9  -287 ± 4
CN(N)C(C)(N)C(=O)F >> CC(=N)C(=O)F.CNN  259 ± 3  +82 ± 3
CN(N)C(C)(N)C(=O)F >> CN1NC(=O)C1(C)N.F  309 ± 3  +65 ± 3